Computed reactions and their energies (gas phase, no zero-point energy; products apart; closed-shell steps only; machine-learned potential, ±0.7 kcal/mol)

{
  "reactant": "C=CB(N)C(C)(N)C(C)=C=N",
  "reactions_kcal_mol": [
    {
      "product": "C=C[B-](N)(C(C)=[NH2+])C(C)=C=N",
      "reaction_energy": 18.2,
      "type": "[1,2] shift of a group"
    },
    {
      "product": "C=CBN.CC(=N)C(C)=C=N",
      "reaction_energy": 16.9
    },
    {
      "product": "CC(=C=N)[C@]1(C)NB(N)[C@H]1C",
      "reaction_energy": -19.9
    },
    {
      "product": "CC(=C=N)[C@](C)(N)B1N[C@H]1C",
      "reaction_energy": 36.5
    },
    {
      "product": "C[C@H]1CC(=C=N)[C@@](C)(N)B1N",
      "reaction_energy": -12.8
    }
  ]
}

{
  "reactant": "CS[C@H]1CCCO[C@@H]1C",
  "reactions_kcal_mol": [
    {
      "product": "C=CC(CCCO)SC",
      "reaction_energy": 16.0
    },
    {
      "product": "CC1C=CCCO1.CS",
      "reaction_energy": 23.4,
      "type": "loss of methanethiol"
    },
    {
      "product": "C/C=C(/CCCO)SC",
      "reaction_energy": 13.6
    },
    {
      "product": "C=CC[C@H](SC)[C@@H](C)O",
      "reaction_energy": 12.6
    },
    {
      "product": "CCC(CCC=O)SC",
      "reaction_energy": 4.7
    }
  ]
}